Partners for CSC(C)=O: lowest calculated barriers found (electronic energies, gas phase; reactants and products apart; ±0.6 kcal/mol)

barrier and reaction energy in kcal/mol
formic acid → CSC(C)(O)OC=O   15.7   2.3
hydroxylamine → CSC(C)(O)NO   32.6   -4.9
ethanol → CCOC(C)=O.CS   35.6   -5.7
methyl vinyl ether → C=C(OC(C)OC)SC   39.8   1.7
N,N-dimethylvinylamine → CCC(SC(C)=O)N(C)C   45.7   -19.0